Calculated reactions, lowest barriers found (gas phase, electronic energies; reactants and products apart; closed-shell steps only; machine-learned potential)

reaction, barrier, reaction energy (kJ/mol)
C=C(C)N(C)P1NS1.FPC1=NSS1>>CN(P1NS1)C(C)(C)P(F)C1=NSS1  146 ± 4  -99 ± 4
C[C@@H](N)[C@H](O)Br.O=CSNNP>>C[C@@H](N[C@@H](O)SNNP)[C@H](O)Br  153 ± 4  -11 ± 4
O=C=C1[C@@H](F)[C@@]1(F)CF>>O=C=CC(F)/C(F)=C/F  246 ± 3  -62 ± 3
O=C=C1[C@@H](F)[C@@]1(F)CF>>O=C=C=C(CF)C(F)F  254 ± 3  -46 ± 3
O=C=C1[C@@H](F)[C@@]1(F)CF>>O=C=C/C(F)=C(/F)CF  260 ± 3  -70 ± 3
O=C=C1[C@@H](F)[C@@]1(F)CF>>OC#CC(F)/C(F)=C\F  265 ± 3  94 ± 3
O=C=C1[C@@H](F)[C@@]1(F)CF>>O=C=CC(F)/C(F)=C\F  274 ± 9  -56 ± 3
O=C=C1[C@@H](F)[C@@]1(F)CF>>F.O=C=C1/C(=C\F)C1F  282 ± 3  85 ± 3
O=C=C1[C@@H](F)[C@@]1(F)CF>>F.O=C=C1C(F)=C1CF  303 ± 3  202 ± 3
CCC/C(F)=C(\Br)C=O>>CC/C=C(F)/C(Br)=C\O  249 ± 3  24 ± 3
CCC/C(F)=C(\Br)C=O>>CCC=C=C(Br)C=O.F  312 ± 3  99 ± 3
CCC/C(F)=C(\Br)C=O>>CC[C@@]1(F)C[C@]1(Br)C=O  331 ± 9  35 ± 3
CCC/C(F)=C(\Br)C=O>>O=CC(Br)C1(F)CCC1  404 ± 3  17 ± 3
CC[C@@H](C)CN(C)[C@@H](O)S>>CCC(C)CN(C)C=O.S  84 ± 3  -28 ± 3
CC[C@@H](C)CN(C)[C@@H](O)S>>CCC(C)CNC.O=CS  160 ± 3  39 ± 3
CC[C@@H](C)CN(C)[C@@H](O)S>>CCC(C)CN(C)C=S.O  171 ± 3  -26 ± 3
C=C(C)C1(C=S)O[SiH2]1>>CC(C)=C(C=S)[O+]=[SiH-]  148 ± 2  1 ± 2
C=C(C)C1(C=S)O[SiH2]1>>C=C(C)C(=C=S)[SiH2]O  184 ± 9  -161 ± 2
C=C(C)C1(C=S)O[SiH2]1>>CC(C)=C(C=S)[SiH]=O  200 ± 3  -85 ± 2
C=C(C)C1(C=S)O[SiH2]1>>C=C1C[C@@H](S)[C@@]12O[SiH2]2  214 ± 3  34 ± 2
C=C(C)C1(C=S)O[SiH2]1>>C=C1C[C@@H](S)[C@]12O[SiH2]2  219 ± 2  27 ± 2
C=C(C)C1(C=S)O[SiH2]1>>C=C1CC1(C=S)[SiH2]O  227 ± 2  -68 ± 2
C=C(C)C1(C=S)O[SiH2]1>>C=C1CSCC12O[SiH2]2  249 ± 9  -57 ± 2